Loss of methanol, calculated barrier and reaction energy (gas phase, electronic energies; products apart; closed-shell steps only; from a machine-learned potential)

barrier, reaction energy in kcal/mol
CCOCC(C)(N)OC>>CCOCC(C)=N.CO  54.6 ± 0.6  14.6 ± 0.6
CO[C@@]1(SC)POCS[C@H]1O>>CO.CSC1=POCSC1O  57.0 ± 0.8  8.8 ± 0.8
CNC(OC)OCBr>>C/N=C/OCBr.CO  59.3 ± 0.6  14.5 ± 0.6
C=CN(OC)[C@@H](Cl)[C@@H](Cl)C#N>>C=C/N=C(\Cl)C(Cl)C#N.CO  60.2 ± 0.8  -23.1 ± 0.8
CON1CC(C)=C1C(C)=O>>C=C1CN=C1C(C)=O.CO  61.4 ± 0.7  -14.6 ± 0.7
CO[C@@H](C)C[C@H](C)SSC>>C/C=C/C(C)SSC.CO  68.6 ± 0.7  18.3 ± 0.7
CO[C@@H](C)[C@@](C)(O)SN>>C=CC(C)(O)SN.CO  71.1 ± 0.6  18.1 ± 0.6
C/C=C(/C(=O)CC)C(=O)CO>>C=CC(=C=O)C(=O)CC.CO  79.0 ± 0.4  27.1 ± 0.4
C=NCOCOC>>C1=NCOC1.CO  83.8 ± 0.5  -1.5 ± 0.5
CO[C@@]1(C)[C@@H](C)O[C@@H]1O>>CC1=C(O)OC1C.CO  85.2 ± 0.4  22.9 ± 0.4